Isomers by computed energy, kJ/mol (gas phase, no zero-point energy; best shapes found; machine-learned potential, ±3 kJ/mol)

| isomer | energy |
|---|---|
| CC1(F)CC=C(O)C1=O | 0 |
| CC1(F)CCC(=O)C1=O | 16 |
| C/C(F)=C/CC(=O)C=O | 82 |
| C[C@@]1(F)C[C@H](C=O)C1=O | 86 |
| C=CC(C)(F)C(=O)C=O | 112 |
| C[C@@]1(F)C(=O)[C@]2(O)C[C@@H]21 | 142 |
| C=CC(C)(F)C(O)=C=O | 166 |
| C=C(F)CCC(O)=C=O | 169 |